Computed reactions and their energies (gas phase, no zero-point energy; reactants and products apart; closed-shell steps only; ±0.7 kcal/mol)

reaction, reaction energy (kcal/mol)
C#CN1CCC(=O)C1=C>>C#CC(=O)CCN=C=C  20.3
C#CN1CCC(=O)C1=C>>C=C=[N+]1CC=C([O-])C1=C  39.4
C#CN1CCC(=O)C1=C>>C#CN1CCC2=C1CO2  58.5
CC[O+]1[BH2-][C@@H]2NCN(O)[C@@]21N>>C=N[C@H]1[BH2-][O+](CC)[C@@]1(N)NO  7.4
CC1=CC(CO)CC/C1=C\F>>C=O.CC1C=CCC/C1=C\F  25.6
CC1=CC(CO)CC/C1=C\F>>CC1=C(CF)CCC(CO)=C1  1.3
CC1=CC(CO)CC/C1=C\F>>CC1=C2CC[C@@H](CO)[C@H]1[C@H]2F  52.9
CC1=CC(CO)CC/C1=C\F>>C[C@@]12C[C@@H](CC/C1=C\F)CO2  -4.8
CC1=CC(CO)CC/C1=C\F>>C=O.CC1=CCCC/C1=C\F  19.8
C=C1PO/C1=C\S.PCNCBr>>C=C1POC1(Br)CS.C=NCP  3.1
CC#CC1(C)CC=C1C[SiH3]>>C=C/C(C[SiH3])=C(\C)C#CC  -11.2
CC#CC1(C)CC=C1C[SiH3]>>CC=C=C(C)CC=C=C[SiH3]  5.9
C=NC(C)ON(CC)CO>>CCN1COCNC(C)O1  -11.1
C=NC(C)ON(CC)CO>>C=CN=C.CCN(O)CO  19.2
NC(O)(S)SC=S>>NC(=O)S.S=CS  -7.5
NC(O)(S)SC=S>>NC(=O)SC=S.S  -8.9
NC(O)(S)SC=S>>N=C(O)SC=S.S  7.3
CN=C=CC=O.ClC1NC=CO1>>C/N=C1/[C@@H](C=O)[C@@H]2O[C@@H](Cl)N[C@H]12  -21.7
CN=C=CC=O.ClC1NC=CO1>>C=N/C(=C\C=O)[C@@H]1CO[C@H](Cl)N1  -24.6
CN=C=CC=O.ClC1NC=CO1>>CN/C(=C\C=O)[C@@H]1C=N[C@H](Cl)O1  -33.4